Computed reactions, easiest found (gas phase, electronic energies; products apart; closed-shell steps only)

C#CC1(C)CN1

| product | barrier (kcal/mol) | reaction energy (kcal/mol) |
|---|---|---|
| C#C[C-](C)[NH+]=C | 44.6 ± 0.4 | 13.1 ± 0.4 |
| C#CC(=C)CN | 66.2 ± 0.4 | -10.4 ± 0.4 |
| C#C/C(C)=N/C | 69.5 ± 0.4 | -9.1 ± 0.4 |
| C=C1N2CC12C | 86.9 ± 0.4 | 7.1 ± 0.4 |
| C.C#CC1=NC1 | 108.8 ± 0.4 | 28.9 ± 0.4 |

C=CCOC/C=C/SC

| product | barrier (kcal/mol) | reaction energy (kcal/mol) |
|---|---|---|
| C=CC.CS/C=C/C=O | 45.3 ± 0.6 | -5.4 ± 0.6 |
| C=CC=O.C=CCSC | 45.5 ± 0.7 | 0.5 ± 0.6 |
| C=C[C@H]1OC[C@H]1CSC | 84.9 ± 0.7 | -1.8 ± 0.6 |

C=CC(OC/C=C\[N+](=O)[O-])[Si](C)(C)C

| product | barrier (kcal/mol) | reaction energy (kcal/mol) |
|---|---|---|
| C=CC(OC/C=C\ON=O)[Si](C)(C)C | 59.0 ± 1.0 | 0.1 ± 1.0 |

CC1(C)[C@H](S)[SiH2][C@]1(C)N

| product | barrier (kcal/mol) | reaction energy (kcal/mol) |
|---|---|---|
| CC(N)([SiH3])C(C)(C)C=S | 65.1 ± 2.1 | 7.6 ± 0.6 |
| CC(C)C(C)(N)[SiH2]C=S | 68.0 ± 0.7 | 4.2 ± 0.6 |
| CC(=N)[SiH2]C(S)C(C)C | 86.0 ± 0.7 | -6.3 ± 0.6 |
| C=C(C)[C@H](S)[SiH2][C@H](C)N | 88.2 ± 0.6 | -0.1 ± 0.6 |